[1,6] hydrogen shift, calculated (gas phase, electronic energies; machine-learned potential, ±3 kJ/mol)

(reaction energy; kJ/mol)
- CCC(=O)N=C=C(C)O → CCC(O)=[N+]=C=C(C)[O-]: 64
- N=CC1(/N=C\O)COCC1=O → [NH2+]=CC1(/N=C\[O-])COCC1=O: 71
- CC#CN(CC)/C([SiH3])=C\C → C=C/C([SiH3])=[N+](\[C-]=C\C)CC: 90
- OSC#CC1=C(Cl)CCO1 → O=S=C=C=C1OCCC1Cl: 7